[1,4] hydrogen shift, calculated reaction energy and barrier (electronic energies, gas phase; closed-shell steps only; machine-learned potential)

(reaction energy, barrier; kcal/mol)
- CN(N)C(Br)=C=C/C=N/CO → C[N+](=N)/C(Br)=C/C=C\[N-]CO: -9.8 ± 0.8, 31.1 ± 0.8
- C=C1OCS[C@@H](Br)[C@]1(C)[SiH3] → CC1=[O+]CS[C@@H](Br)[C@]1(C)[SiH2-]: 32.0 ± 0.7, 57.9 ± 0.7
- C=C=C(Cl)SC → C=C[C-](Cl)[S+]=C: 13.1 ± 0.4, 41.5 ± 0.4
- C=CN=C → [CH]/N=C\C: 27.1 ± 0.3, 60.7 ± 0.3
- COC(=C=S)CN → C=[O+]/C(=C/[S-])CN: 21.0 ± 2.1, 40.7 ± 0.5
- CC1(C(=S)Cl)CCCO1 → C[C@@]1([C@@H]([S-])Cl)CCC=[O+]1: 47.2 ± 0.6, 51.7 ± 2.1
- C#C/C=C(/Cl)NC → C#CC/C(Cl)=[NH+]\[CH2-]: 36.0 ± 0.5, 56.8 ± 0.5
- C#CC1=CS/C1=C(\C)O → C#CC1C=[S+]/C1=C(\C)[O-]: 32.3 ± 0.6, 55.8 ± 0.7
- CC(O)C=C=NO → CC(O)CC#[N+][O-]: -9.6 ± 0.5, 60.5 ± 0.5
- C=C1CN[SiH](N)S1 → CC1=[S+][Si-](N)NC1: 44.5 ± 2.1, 53.9 ± 0.5
- CC/C=C/C=N\NP → CC/C=C/C/N=[NH+]\[PH-]: 13.5 ± 0.6, 39.6 ± 0.6
- CSC(S)=C=C=C=O → CSC([S-])=C=CC#[O+]: 6.0 ± 0.6, 39.1 ± 2.1